Reactions found by calculation (gas phase, electronic energies; products apart; closed-shell steps only; ±0.7 kcal/mol)

CP(C)C(=O)[CH2:1][C:2](=O)[Br:3]>>CP(C)C(=O)[CH:1]=[C:2]=O.[BrH:3]
broken C1–H4, C2–Br3; formed Br3–H4
barrier 40.4 kcal/mol; reaction energy 21.2 kcal/mol

CP(C)[C:2](=[O:1])[CH2:3][C:4](=O)[Br:5]>>CP(C)[C:2]([OH:1])([CH:3]=[C:4]=O)[Br:5]
broken C3–H6, C4–Br5; formed O1–H6, C2–Br5
barrier 53.2 kcal/mol; reaction energy 17.8 kcal/mol

CP(C(=O)C[C:1](=O)[Br:3])[CH3:2]>>CP1C(=O)C[C:1](=O)[CH2:2]1.[BrH:3]
broken C1–Br3, C2–H4; formed C1–C2, Br3–H4
barrier 53.8 kcal/mol; reaction energy 6.3 kcal/mol

CP(C)C(=[O:1])[CH2:2]C(=O)Br>>CP(C)/C([OH:1])=[CH:2]/C(=O)Br
broken C2–H3; formed O1–H3
barrier 54.1 kcal/mol; reaction energy -2.1 kcal/mol

CP(C)C(=O)[CH2:1]C(Br)=[O:2]>>CP(C)C(=O)/[CH:1]=C(/Br)[OH:2]
broken C1–H3; formed O2–H3
barrier 68.2 kcal/mol; reaction energy 4.2 kcal/mol

CNN(C)[C@H](C)[C@H:3]([CH:2]=C=[CH2:1])[CH3:4]>>C([CH3:1])#[CH:2].CNN(C)C(C)[CH:3]=[CH2:4]
broken C2–C3, C4–H5; formed C1–H5
barrier 59.9 kcal/mol; reaction energy 23.2 kcal/mol

C=C=C[C@H](C)[C@@H](C)[N:1](C)[NH:2][CH3:3]>>C=C=C[C@H](C)[C@@H](C)[NH:1]C.[NH:2]=[CH2:3]
broken N1–N2, C3–H4; formed N1–H4
barrier 69.5 kcal/mol; reaction energy -3.1 kcal/mol